Lowest calculated barriers found (gas phase, no zero-point energy; products apart, ions in contact)

Start: ClC1=CCN=C1

| product | barrier (kcal/mol) | reaction energy (kcal/mol) |
|---|---|---|
| ClC1=CN=CC1 | 30 ± 1 | 2 ± 1 |
| Clc1cc[nH]c1 | 35 ± 1 | -14 ± 1 |
| ClC1=CCN[C]1 | 79 ± 1 | 34 ± 1 |
| [C-]#[N+]C/C=C/Cl | 83 ± 1 | 23 ± 1 |

Start: C=N/C(O)=C(\COC)OC

| product | barrier (kcal/mol) | reaction energy (kcal/mol) |
|---|---|---|
| COCC1(OC)CN=C1O | 34 ± 1 | 1 ± 1 |
| C=NC(O)C(=C)OC.C=O | 51 ± 1 | 14 ± 1 |
| C=NC(=O)C(=C)OC.CO | 69 ± 2 | 5 ± 1 |
| C/N=C(/O)C1(COC)CO1 | 79 ± 1 | -1 ± 1 |

Start: CSC(=O)C=S

| product | barrier (kcal/mol) | reaction energy (kcal/mol) |
|---|---|---|
| C=S.O=C=CS | 43 ± 1 | 35 ± 1 |
| CSC12[CH-][S+]1O2 | 52 ± 2 | 32 ± 1 |
| CS[C@]12O[C@H]1S2 | 60 ± 1 | 57 ± 1 |
| COC(=S)C=S | 63 ± 1 | 11 ± 1 |
| CSC(O)=C=S | 66 ± 2 | 23 ± 1 |

Start: CCN1CCC(Cl)C(N)=N1

| product | barrier (kcal/mol) | reaction energy (kcal/mol) |
|---|---|---|
| CCN1CCC(Cl)C(=N)N1 | 52 ± 1 | 9 ± 1 |
| C=C.N[C@H]1N=NCC[C@@H]1Cl | 72 ± 1 | 40 ± 1 |
| C/C=N\CCC(Cl)C(=N)N | 74 ± 1 | -6 ± 1 |
| CCN(CCCCl)N=C=N | 105 ± 1 | 27 ± 1 |

Start: C=C(NC)C1OCPO1

| product | barrier (kcal/mol) | reaction energy (kcal/mol) |
|---|---|---|
| CNC1(C=O)CPCO1 | 45 ± 1 | 2 ± 1 |
| CN/C(C)=C/OPC=O | 55 ± 1 | 9 ± 1 |
| C=POC(O)C(=C)NC | 64 ± 1 | 4 ± 1 |
| C/N=C(/C)C1OCPO1 | 67 ± 1 | 2 ± 1 |

Start: C[CH+]CCC(F)(F)F

| product | barrier (kcal/mol) | reaction energy (kcal/mol) |
|---|---|---|
| C/C=C/C[C+](F)F.F | 22 ± 1 | 15 ± 1 |
| C[CH+]C(C)C(F)(F)F | 36 ± 1 | 5 ± 1 |

Start: CC1=CN=CC1(C)P

| product | barrier (kcal/mol) | reaction energy (kcal/mol) |
|---|---|---|
| CC1=C(C)C(P)N=C1 | 22 ± 1 | -4 ± 1 |
| C[C@]12C=NC[C@@]1(C)P2 | 41 ± 1 | 0 ± 1 |
| CC1=C(P)C(C)N=C1 | 42 ± 1 | -3 ± 1 |
| C[C@H]1C=N[C@@H]2P[C@]12C | 45 ± 1 | 3 ± 1 |
| CC1(C)C=NC=C1P | 48 ± 1 | 2 ± 1 |

Start: O=C/C(=C/O)C(O)C[SiH3]

| product | barrier (kcal/mol) | reaction energy (kcal/mol) |
|---|---|---|
| C=C(C=O)C(O)C[SiH2]O | 49 ± 1 | -38 ± 1 |
| O/C=C1/[C@@H](O)C[SiH2][C@H]1O | 55 ± 1 | -4 ± 1 |
| C[SiH3].O=CC(C=O)=CO | 63 ± 1 | 2 ± 1 |